Calculated reactions, lowest barriers found (gas phase, no zero-point energy; reactants and products apart)

C=NOC1CNOCN1

| product | barrier (kcal/mol) | reaction energy (kcal/mol) |
|---|---|---|
| C1=NCONC1.C=[NH+][O-] | 33 ± 1 | 26 ± 1 |
| C=NOC(C[NH2+][O-])N=C | 45 ± 1 | 31 ± 1 |
| C=NOC(CN)NC=O | 62 ± 2 | -48 ± 1 |
| C=NOC(CNO)N=C | 66 ± 1 | 11 ± 1 |
| C1NOCN2CNOC12 | 71 ± 1 | 0 ± 1 |
| C=NO[C@H]1NCO[C@H]1N | 87 ± 1 | -36 ± 1 |

CN1CC(=O)SN1

| product | barrier (kcal/mol) | reaction energy (kcal/mol) |
|---|---|---|
| CN1CC(=O)[NH+]1[S-] | 47 ± 1 | 33 ± 1 |
| C=NNSC(=C)O | 69 ± 1 | 19 ± 1 |
| CN(C=C=O)NS | 71 ± 1 | 31 ± 1 |
| CN1C=C(O)SN1 | 74 ± 1 | 18 ± 1 |
| CN1CC2(O)SN12 | 86 ± 1 | 31 ± 1 |
| C=NCC(=O)SN | 88 ± 2 | -12 ± 1 |

C#CON=C=N.C=NC=C=NC

| product | barrier (kcal/mol) | reaction energy (kcal/mol) |
|---|---|---|
| C#CO/N=C(\[NH-])C/N=C/C#[N+]C | 21 ± 1 | 10 ± 1 |